Isomers by computed energy, kcal/mol (gas phase, electronic energies; best shapes found; machine-learned potential)

CN1CCN=C(N)C1S < CN1CCNC(=N)C1S < CN1CCNC(N)=C1S < CN(CCN)C(S)C#N < C[NH+]1CCNC(=N)C1[S-]
0.0, 0.8 ± 0.6, 8.2 ± 0.6, 15.7 ± 0.6, 19.9 ± 0.6

CC(C=O)(C=O)CO < C[C@@H]1COO[C@@H]1C=O < C=C(C)C(C=O)OO < CC1(C)OOC1C=O
0.0, 56.2 ± 0.3, 66.7 ± 0.3, 69.0 ± 0.3

O=C(CCl)OC1CNC1 < OC1(CCl)OC2CN1C2 < O/C(=C/Cl)OC1CNC1 < O=C(CCl)O[C-]1C[NH2+]C1
0.0, 17.2 ± 0.6, 26.9 ± 0.6, 62.1 ± 0.6

S=C1CC=CCN1 < S=C1CCCC=N1 < C=C1CCN=C1S < C=CCCN=C=S < C[C@@H]1C[C@H]1N=C=S < C=CCC(=S)N=C < S=C1CC2CCN12 < C1CC2CC(=N1)S2
0.0, 8.7 ± 0.5, 9.6 ± 0.5, 12.5 ± 0.5, 17.4 ± 0.5, 30.5 ± 0.5, 40.2 ± 0.5, 61.5 ± 0.5

CCC(=C=O)C(C)C < CC(C)/C=C1/CCO1 < CCOC#CC(C)C
0.0, 16.3 ± 0.3, 37.0 ± 0.3

Nc1ccc(CN=C=S)cc1 < NC1=CC/C(=C\N=C=S)C=C1 < N=C1C=CC(CN=C=S)=CC1 < S=C=NCC1=C[C@@H]2N[C@@H]2C=C1
0.0, 24.6 ± 0.8, 27.4 ± 0.8, 43.9 ± 0.8

C=C1C/C(=N\C)C=C1CCl < CN=C=CC(CCl)=C1CC1 < C=N[C]/C=C(/CCl)C1CC1
0.0, 46.1 ± 0.7, 60.9 ± 0.7

C=C(CC)SC#CBr < C=C(CC)C1=C(Br)S1 < CCC1=[S+][C-]=C(Br)C1
0.0, 3.0 ± 0.6, 10.4 ± 0.6

C=C1CC([SiH3])=C1Cl < C=C=C(Cl)C(=C)[SiH3] < C=C1C[C@@H]2[SiH2][C@]12Cl < C=C([SiH3])C1(Cl)C=C1 < CC1=CC([SiH3])=C1Cl
0.0, 7.8 ± 0.5, 12.0 ± 0.5, 26.6 ± 0.5, 30.9 ± 0.5

CCP(C)SC#N < CP1CN=C(S)C1 < CP(C)CN=C=S
0.0, 7.8 ± 0.5, 8.2 ± 0.5